Computed reactions, easiest found (gas phase, electronic energies; reactants and products apart; closed-shell steps only; machine-learned potential)

product, barrier, reaction energy (kcal/mol)

Start: C=C=CC(=O)P.NC1=C(F)CC1
C=C1C=C(P)O[C@@]2(N)CC[C@@]12F	15 ± 1	-52 ± 1  ([4+2] cycloaddition)
C=C=C[C@@](O)(P)[C@@]1(F)CC=C1N	26 ± 1	-14 ± 1  (addition)
C=C=C[C@@](O)(P)[C@@]1(N)CC=C1F	39 ± 1	-6 ± 1  (addition)

Start: CC1OCC(=S)N(C)S1
CC1OC=C(S)N(C)S1	54 ± 1	+10 ± 1  ([1,3] hydrogen shift)
C/N=C(\S)COC(C)=S	56 ± 2	-2 ± 1
CSC1=NSC(C)OC1	60 ± 1	-2 ± 1  ([1,3] shift of a group)
C=CSN(C)C(=S)CO	68 ± 1	+13 ± 1
C[C@@H]1OC[C@]2(S1)SN2C	68 ± 2	+15 ± 1
CNC(=S)COC(C)=S	76 ± 1	-15 ± 1

Start: C#CNC1(O)CN1
C#CNC(=O)CN	33 ± 1	-35 ± 1
C=C=N.O=C1CN1	39 ± 1	+3 ± 1
C#C/N=C(\O)CN	40 ± 1	-28 ± 1
C#C/N=C(/O)CN	44 ± 1	-26 ± 1
C=C=N.OC1=NC1	45 ± 1	+11 ± 1
C#CNC(=O)NC	47 ± 1	-38 ± 1
C#CNC1=NC1.O	63 ± 1	+20 ± 1  (loss of water)

Start: CCC1=CC=CC1(C)C
CCC1(C)C=CC=C1C	44 ± 1	0 ± 1  ([1,5] shift of a group)
CCC1=C(C)C(C)C=C1	45 ± 1	-1 ± 1  ([1,5] shift of a group)
CC[C@@]12C=CC[C@]1(C)C2	74 ± 1	+10 ± 1
CC[C@@H]1C=C[C@H]2C[C@@]12C	74 ± 1	+12 ± 1

Start: C/C=C1/N/C1=C\C(C)O
C.C/C=C1N=C/1/C=C/O	69 ± 1	+10 ± 1  (loss of methane)
C.C/C=C1/N/C1=C\C=O	89 ± 1	+9 ± 1  (loss of methane)

Start: CN=C=C=CP.O=NC1=CC1
CN=C=C(C=P)[C@@H]1C[C@H]1N=O	7 ± 2	-80 ± 2  (addition)
CN=C=C=CPC1C/C1=N/O	19 ± 2	-63 ± 2  (addition)

Start: N[C@@H]1O[C@H]1Cl
NC(Cl)C=O	21 ± 1	-19 ± 1
NC(=O)CCl	62 ± 2	-39 ± 1

Start: C/C=N\P(C)Br.F/C(Cl)=C(\S)Cl
CC(Cl)N(/C(F)=C(/S)Cl)P(C)Br	36 ± 1	-26 ± 1
CCN(P(C)Br)C(F)(Cl)C(=S)Cl	38 ± 1	-24 ± 1  (addition)
C=CN(P(C)Br)[C@@](F)(Cl)[C@@H](S)Cl	47 ± 1	-20 ± 1  (addition)
C.C/C=N/P(Br)S/C(Cl)=C(\F)Cl	53 ± 1	-15 ± 1